Retro-[4+2] cycloaddition: 10 computed examples (gas phase, electronic energies)

(barrier; kJ/mol)
NC1=C=NN=CC1O | C#N.N#C/C(N)=C/O | 5 ± 2
CC1(Br)C=C=CCO1 | C#CC=C.CC(=O)Br | 100 ± 2
CC1CN=C=CO1 | C=CC.N#CC=O | 104 ± 2
C[C@@]1(S)COC2=C[C@@H]21 | C=C(C)S.O=C1C=C1 | 120 ± 2
C=C=C1OC=NN(C)O1 | C/N=N\C=O.C=C=C=O | 120 ± 3
BC#CSC1=C=CCCO1 | BC#CSC(=O)C#C.C=C | 137 ± 3
NC1=C=C(Cl)NCO1 | C=O.N=C(Cl)C#CN | 139 ± 2
BrCP1C=C=COC1 | C#C/C=P/CBr.C=O | 146 ± 2
FC1=C=C([SiH3])CCC1Br | C=C.F/C(C#C[SiH3])=C/Br | 198 ± 3
CC1(C)C=C=CCC1 | C#CC=C.C=C(C)C | 204 ± 1